Calculated reactions, lowest barriers found (gas phase, electronic energies; relative to the pair in contact; products in contact; from a machine-learned potential, ±0.4 kcal/mol)

Start: CC(=O)CN.[OH-]

| product | reaction energy (kcal/mol) | barrier (kcal/mol) | kind |
|---|---|---|---|
| C=C([O-])CN.O | -18.5 | 2.4 | hydrogen transfer between molecules |
| C/C([O-])=C/N.O | -10.5 | 2.7 | hydrogen transfer between molecules |